Calculated reactions (electronic energies, gas phase; ±0.8 kcal/mol)

**C#C/C(O)=C\[NH2+][BH-]1CC1C(O)Cl**

| product | barrier (kcal/mol) | kind |
|---|---|---|
| C=C=C(O)C1[NH2+][B-]12CC2C(O)Cl | 47.8 |  |